Loss of hydrogen cyanide: 8 computed examples (electronic energies, gas phase; products apart; closed-shell steps only; ±2 kJ/mol)

(barrier, reaction energy; kJ/mol)
CN=C=C=NC=N>>C#N.C/N=C/C#N  65  -142
C=CC(Br)(CN)N=C>>C#N.C/C=C(\Br)CN  212  +15
C=NN(S)/C=C/CC>>C#N.CCC/C=N/S  155  -72
CN=C=C=NC=N>>C#N.C/N=C\C#N  66  -144
C=CC(O)(F)C=N>>C#N.C/C=C(/O)F  211  +47
C=C/C=C(\C)C(C)C=N>>C#N.C=C/C=C(\C)CC  413  +38
C=CC(O)(F)C=N>>C#N.C/C=C(\O)F  207  +46
C=NN(S)/C=C/CC>>C#N.CCC/C=N\S  174  -72